[1,3] hydrogen shift, calculated reaction energy (gas phase, no zero-point energy; closed-shell steps only)

(reaction energy; kcal/mol)
- O=C(/C=C/O)CS → O=CCC(=O)CS: -3.0 ± 0.5
- CC/N=C(\F)C1CN1C → CCN/C(F)=C1\CN1C: 23.9 ± 0.6
- CC(=O)/C=C(\O)C1CO1 → C=C(O)/C=C(\O)C1CO1: 17.8 ± 0.4
- O=C(/C=C(\O)CO)COC(F)(F)F → OC/C(O)=C/C(O)=C\OC(F)(F)F: 18.1 ± 0.9
- CCC(=O)/C=C\O → CCC(=O)CC=O: 5.5 ± 0.3
- C=C(NC)C(=O)C(C)C → C/N=C(/C)C(=O)C(C)C: 4.1 ± 0.6
- O=C(/C=C(\O)S)C[N+](=O)[O-] → O=C(/C=C(\O)S)/C=[N+](\[O-])O: 8.2 ± 0.7
- CC(=O)O[C@H]1[C@@H]2C=C[C@@H]21 → C=C(O)O[C@H]1[C@@H]2C=C[C@@H]21: 24.8 ± 0.4
- C=C(N)CNC(=C)/N=C/CC → C=C(N)C/N=C(C)\N=C\CC: -5.2 ± 0.8
- CC(=O)/C=C(\O)B(O)O → CC(O)=C=C(O)B(O)O: 35.2 ± 0.6
- CC(=O)/C=C(\O)C(C)=O → C=C(O)/C=C(\O)C(C)=O: 12.2 ± 0.4
- CCC(=O)C(=O)C=N → C/C=C(/O)C(=O)C=N: 5.8 ± 0.6
- CS/C(O)=C\C(C)=O → C=C(O)/C=C(/O)SC: 14.0 ± 0.6
- O=C(/C=C\O)CF → O/C=C\C(O)=C/F: 19.2 ± 0.5
- C#CC/C(O)=C/C(=O)CC(F)(F)F → C#CC/C(O)=C/C(O)=C\C(F)(F)F: 18.7 ± 0.9